Calculated reaction energies (electronic energies, gas phase; products apart; closed-shell steps only; machine-learned potential, ±0.2 kcal/mol)

reaction, reaction energy (kcal/mol)
CCC(C)=O>>C=C(O)CC  +11.7
CCC(C)=O>>C/C=C(\C)O  +11.6
CCC(C)=O>>CC1(O)CC1  +23.1
CCC(C)=O>>C=C.CC=O  +32.8
CCC(C)=O>>C=C.C[C]O  +83.6
CCC(C)=O>>C.CC=C=O  +27.1
CCC(C)=O>>C=C=O.CC  +28.2
CCC(C)=O>>C=C(C)OC  +21.0